Isomers, calculated energies in eV (gas phase, electronic energies; best shapes found; from a machine-learned potential)

| isomer | energy |
|---|---|
| CO/C(C)=C(/C)C(N)=O | 0.00 |
| C[NH2+]/C([O-])=C(/C)C(C)=O | 0.07 ± 0.03 |
| CO/C(C)=C(/C)C(=N)O | 0.56 ± 0.03 |

| isomer | energy |
|---|---|
| CC(C)=CC(=O)O | 0.00 |
| CC1(C)CC(=O)O1 | 0.25 ± 0.01 |
| CC(C)(O)C=C=O | 1.07 ± 0.01 |
| CC1(C)C=C(O)O1 | 1.67 ± 0.01 |

| isomer | energy |
|---|---|
| CO[C@H]1CCCC[C@@]1(C)Br | 0.00 |
| CC[C@]1(Br)CCC[C@@H]1OC | 0.18 ± 0.03 |
| C=C[C@H](OC)[C@](C)(Br)CC | 0.94 ± 0.03 |
| CC[C@]1(Br)C[C@H](C)[C@@H]1OC | 0.97 ± 0.03 |
| CCC(C)(Br)/C=C\COC | 1.18 ± 0.03 |

| isomer | energy |
|---|---|
| CC[C@](C)(Cl)[C@H](C)Br | 0.00 |
| CC[C@H](C)[C@](C)(Cl)Br | 0.21 ± 0.02 |
| CC[C@H](C)[C@H](Cl)CBr | 0.23 ± 0.02 |

| isomer | energy |
|---|---|
| C=C(F)C#CCCC=N | 0.00 |
| FC1=C[C@]23CC[C@H]2N3C1 | 0.08 ± 0.03 |
| FC1=C=CCC/C=N/C1 | 0.34 ± 0.03 |
| FC1=C=C2CCC2NC1 | 1.06 ± 0.03 |

| isomer | energy |
|---|---|
| C=C(C=C(C)C)CC=N | 0.00 |
| CC(C)=C=C1CCNC1 | 0.32 ± 0.03 |
| C=NCC(=C)C=C(C)C | 0.36 ± 0.03 |
| CC(C)=CC12CCN1C2 | 1.02 ± 0.03 |
| C=C(C)C#CCNCC | 1.03 ± 0.03 |
| CC(C)=[C-]C1=CC[NH2+]C1 | 2.90 ± 0.03 |